Lowest calculated barriers found (gas phase, no zero-point energy; reactants and products apart)

reaction, reaction energy, barrier (kcal/mol)
COC(=O)C=C=O.FB(F)F -> COC(=O)C(B(F)F)C(=O)F | +8.8 ± 0.8 | 22.3 ± 0.8
COC(=O)C=C=O.FB(F)F -> COC(=O)C(=C=O)B(F)F.F | +21.9 ± 0.8 | 41.8 ± 0.8
COC(=O)C=C=O.FB(F)F -> C/[O+]=C(\O)C(=C=O)[B-](F)(F)F | +4.3 ± 0.8 | 54.0 ± 0.8
COC(=O)C=C=O.FB(F)F -> CF.O=C=CC(=O)OB(F)F | +15.2 ± 0.8 | 56.9 ± 0.8
C1=CCC=C1.CC(C)C=C=O -> CC(C)[C@H]1C(=O)[C@H]2C=C[C@@H]1C2 | -32.8 ± 0.5 | 27.0 ± 0.4
C1=CCC=C1.CC(C)C=C=O -> CC(C)=CC(=O)C1C=CCC1 | -28.0 ± 0.4 | 36.5 ± 0.5
C1=CCC=C1.CC(C)C=C=O -> CC(C)C(C=O)C1C=CC=C1 | -21.3 ± 0.4 | 46.5 ± 0.4
C1=CCC=C1.CC(C)C=C=O -> CC(C)/C=C(\O)C1C=C=CC1 | +46.6 ± 2.0 | 82.9 ± 0.4
C1=CCC=C1.O=C=CCC(=O)O -> O=C(O)C/C=C(/O)C1C=CC=C1 | -17.6 ± 0.5 | 32.5 ± 0.5
C1=CCC=C1.O=C=CCC(=O)O -> O=C=C(CC(=O)O)C1C=CCC1 | -18.8 ± 0.5 | 42.5 ± 0.5
C1=CCC=C1.O=C=CCC(=O)O -> O=C=C/C=C(/O)OC1CC=CC1 | +12.0 ± 0.5 | 46.5 ± 0.5
C1=CCC=C1.O=C=CCC(=O)O -> O=CC(CC(=O)O)C1C=CC=C1 | -24.1 ± 0.5 | 48.3 ± 0.5
C1=CCC=C1.O=C=CCC(=O)O -> O=C=CCC(=O)OC1CC=CC1 | -11.6 ± 0.5 | 54.1 ± 0.5
C1=CCC=C1.O=C=CF -> O=C1[C@H](F)[C@@H]2C=CC[C@H]12 | -39.1 ± 0.6 | 2.7 ± 0.7
C1=CCC=C1.O=C=CF -> O/C(=C\F)C1C=CC=C1 | -31.6 ± 0.6 | 20.6 ± 0.7
C1=CCC=C1.O=C=CF -> O/C(=C/F)C1C=CC=C1 | -29.8 ± 0.6 | 20.8 ± 0.7
C1=CCC=C1.O=C=CF -> O=C(CF)C1C=CC=C1 | -40.9 ± 0.6 | 28.1 ± 0.6
C1=CCC=C1.O=C=CF -> O=C=C(F)C1C=CCC1 | -22.8 ± 0.6 | 38.5 ± 0.6
C1=CCC=C1.C[Si](C)(C)C=C=O -> C[Si](C)(C)[C@H]1C(=O)[C@H]2C=C[C@@H]1C2 | -23.5 ± 0.8 | 30.9 ± 0.8
C1=CCC=C1.C[Si](C)(C)C=C=O -> C[Si](C)(C)C(C=O)C1C=CC=C1 | -13.4 ± 0.8 | 51.9 ± 0.8
C1=CCC=C1.C[Si](C)(C)C=C=O -> C[Si](C)(C=C=O)CC1C=CCC1 | -16.7 ± 0.8 | 55.6 ± 0.8
C1=CCC=C1.C[Si](C)(C)C=C=O -> C[Si](C)(C)CC(=O)C1C=C=CC1 | +43.2 ± 2.2 | 86.9 ± 1.0
C1=CCC=C1.C[Si](C)(C)C=C=O -> C[Si](C)(C=C=O)CC1CC=CC1 | -16.9 ± 0.8 | 87.2 ± 0.9
C1=CCC=C1.CC#CC=C=O -> CC1=C=CC(=O)[C@H]2CC=C[C@@H]12 | -19.0 ± 0.4 | 20.0 ± 2.1
C1=CCC=C1.CC#CC=C=O -> CC1=C(C=C=O)[C@H]2C=C[C@@H]1C2 | -34.3 ± 0.5 | 21.8 ± 0.5
C1=CCC=C1.CC#CC=C=O -> CC1=C=CC(=O)[C@H]2C=CC[C@@H]12 | -19.5 ± 0.5 | 27.1 ± 0.5